Calculated reaction path (electronic energies, gas phase; from a machine-learned potential, ±0.6 kcal/mol)

CC#CC(/C=C\C)CN → C=N.CC=C=C/C=C\C

22
reactant, positions in Å
C -1.753 -2.270 -2.646
C -1.135 -1.430 -1.624
C -0.603 -0.754 -0.777
C 0.013 0.104 0.241
C 1.279 0.734 -0.275
C 2.399 0.933 0.425
C 2.655 0.545 1.847
C -0.983 1.200 0.685
N -2.254 0.725 1.201
H -2.535 -2.892 -2.213
H -1.014 -2.924 -3.104
H -2.199 -1.662 -3.431
H 0.232 -0.513 1.115
H 1.238 1.085 -1.300
H 3.216 1.437 -0.079
H 1.851 -0.052 2.270
H 2.774 1.432 2.469
H 3.580 -0.026 1.929
H -0.495 1.804 1.450
H -1.177 1.853 -0.167
H -2.104 0.150 2.021
H -2.699 0.131 0.512

22
transition state, 48.1 kcal/mol above the reactant
C -2.202 -2.215 -2.034
C -1.472 -1.281 -1.143
C -0.336 -0.998 -0.673
C 0.505 -0.302 0.144
C 1.444 0.687 -0.385
C 2.473 1.239 0.275
C 2.908 0.929 1.672
C -1.177 1.050 0.783
N -2.366 0.555 0.464
H -2.961 -2.759 -1.474
H -1.528 -2.937 -2.489
H -2.711 -1.668 -2.825
H 0.750 -0.766 1.093
H 1.251 1.013 -1.401
H 3.063 1.977 -0.253
H 2.275 0.187 2.153
H 2.898 1.829 2.288
H 3.932 0.550 1.682
H -0.808 1.011 1.801
H -0.764 1.816 0.142
H -2.724 -0.029 1.215
H -2.164 -0.278 -0.485

22
product, 17.7 kcal/mol relative to the reactant
C -1.756 -2.211 -2.140
C -1.644 -1.174 -1.060
C -0.536 -0.879 -0.431
C 0.571 -0.538 0.197
C 1.446 0.527 -0.283
C 2.582 0.941 0.298
C 3.203 0.397 1.544
C -1.843 1.766 0.863
N -3.053 1.377 0.806
H -2.483 -2.973 -1.861
H -0.801 -2.695 -2.326
H -2.103 -1.757 -3.069
H 0.834 -1.068 1.105
H 1.126 1.014 -1.196
H 3.117 1.750 -0.184
H 2.600 -0.377 2.012
H 3.356 1.192 2.275
H 4.184 -0.026 1.328
H -1.244 1.781 1.772
H -1.357 2.101 -0.048
H -3.375 1.088 1.729
H -2.539 -0.627 -0.781

Bond lengths, start to saddle to product (Å; atoms in order): C4–C8 1.55, 2.25, 3.40; N9–H22 1.01, 1.28, 2.61; C2–H22 3.07, 1.39, 1.09